Calculated relative energies of isomers, kcal/mol (electronic energies, gas phase; best shapes found; ±0.6 kcal/mol)

CO/C(C)=[NH+]\[B-](F)(F)F  0
F[B-](F)(F)[NH2+]CC1CO1  20
COC1C[NH+]1[B-](F)(F)F  27
COC(CF)NB(F)F  36

CCC(C)C(=O)CBSC  0
CCC(C)C(=O)C1[BH2-][S+]1C  25
CCC(C)/C(O)=C1\[BH2-][S+]1C  38
C=[S+][BH2-]CC(=O)C(C)CC  43

B1CC2=CN=CN12  0
C=C1CBN1C#N  6
B1CC2=C[NH+]=[C-]N12  28
C1#[N+]C23C[BH-]2C3N1  72
[C]1NCC23CB2N13  91

C=N/C=C/C(C)(CN)SC  0
CS[C@](C)(CN)[C@@H]1C=NC1  8
C=NC[C@H]1NC[C@]1(C)SC  12

CCC(C)(C=N)OC  0
CCC(CC=N)OC  1
CC[C@]1(OC)C[C@@H]1N  12

C=C/C(O)=N\C(C)=O  0
C=C1C=NC(C)(O)O1  5
C=C1OC(C)=NC1O  8
C=C1NC(O)C(=C)O1  20
C=CO/C(C)=N\C=O  20